Easiest reactions found, calculated (electronic energies, gas phase; reactants and products apart; ±0.02 eV)

reactant: CC(O)SC(O)O
product: CC=O.O.OC=S
barrier: 1.55 eV
reaction energy: 0.80 eV

reactant: CC(O)SC(O)O
product: CC(O)S.O=CO
barrier: 1.63 eV
reaction energy: -0.06 eV

reactant: CC(O)SC(O)O
product: CC(O)SC=O.O
barrier: 1.76 eV
reaction energy: -0.01 eV

reactant: CC(O)SC(O)O
product: CC=O.OC(O)S
barrier: 2.03 eV
reaction energy: 0.64 eV

reactant: CC(O)SC(O)O
product: C=CSC(O)O.O
barrier: 3.05 eV
reaction energy: 0.72 eV


reactant: C1PC2SN2S1.O=C1N=CCO1
product: O=C1OCCN1P1CSN2SC21
barrier: 2.06 eV
reaction energy: -1.77 eV


reactant: C#CCC(=O)O.Cl
product: C#CCC(O)(O)Cl
barrier: 1.16 eV
reaction energy: 0.11 eV

reactant: C#CCC(=O)O.Cl
product: C#CCC(=O)Cl.O
barrier: 1.45 eV
reaction energy: 0.40 eV

reactant: C#CCC(=O)O.Cl
product: C=C(Cl)CC(=O)O
barrier: 1.81 eV
reaction energy: -1.38 eV

reactant: C#CCC(=O)O.Cl
product: O=C(O)C/C=C/Cl
barrier: 2.03 eV
reaction energy: -1.34 eV


reactant: C#CC#N.CNC
product: [CH-]=C(C#N)[NH+](C)C
barrier: 0.95 eV
reaction energy: 0.64 eV

reactant: C#CC#N.CNC
product: C=C=C=NN(C)C
barrier: 3.64 eV
reaction energy: 0.71 eV